Lowest calculated barriers found (gas phase, electronic energies; reactants and products apart; closed-shell steps only)

C1=CCC=C1.CC1=CC(=O)C=CC1=O
* C[C@]12C(=O)C=CC(=O)[C@H]1[C@H]1C=C[C@@H]2C1, energy change -90 ± 2 kJ/mol, barrier 54 ± 2 kJ/mol  ([4+2] cycloaddition)

C#CC#CC(C)C(C)=O
* C#CC1=C=C(C)C(C)O1, energy change 167 ± 2 kJ/mol, barrier 276 ± 2 kJ/mol
* C#CC=C=CC.C=C=O, energy change 130 ± 2 kJ/mol, barrier 297 ± 2 kJ/mol  (loss of ketene)

C#CC(NB(O)O)C(=O)O
* C=C=CNB(O)O.O=C=O, energy change -54 ± 3 kJ/mol, barrier 193 ± 3 kJ/mol  (loss of carbon dioxide)
* C#CC1NB(O)OC1(O)O, energy change 31 ± 3 kJ/mol, barrier 199 ± 3 kJ/mol
* C#CC1NB(O)OC1=O.O, energy change 43 ± 3 kJ/mol, barrier 223 ± 3 kJ/mol  (loss of water)
* C=C1OB(O)NC1C(=O)O, energy change -107 ± 3 kJ/mol, barrier 269 ± 3 kJ/mol
* C#CCNB(O)O.O=C=O, energy change -23 ± 3 kJ/mol, barrier 320 ± 3 kJ/mol  (loss of carbon dioxide)
* O=C(O)C1C=COB(O)N1, energy change -123 ± 3 kJ/mol, barrier 333 ± 3 kJ/mol

CSC(N)C(=O)O
* CS.[NH2+]=CC(=O)[O-], energy change 172 ± 2 kJ/mol, barrier 162 ± 2 kJ/mol  (loss of methanethiol)
* CSC(=O)C(N)O, energy change 28 ± 2 kJ/mol, barrier 211 ± 2 kJ/mol
* CS.N=CC(=O)O, energy change 91 ± 2 kJ/mol, barrier 214 ± 2 kJ/mol  (loss of methanethiol)
* CSC(N)=C(O)O, energy change 85 ± 2 kJ/mol, barrier 311 ± 2 kJ/mol  ([1,3] hydrogen shift)
* CSCN.O=C=O, energy change -18 ± 2 kJ/mol, barrier 331 ± 2 kJ/mol  (loss of carbon dioxide)

C=CCNC(CC(C)=O)C(=O)O
* CC1=C[C@H](C(=O)O)NC[C@@H](C)O1, energy change -3 ± 4 kJ/mol, barrier 218 ± 4 kJ/mol
* C=CC=N.CC(=O)CC=C(O)O, energy change 133 ± 4 kJ/mol, barrier 286 ± 4 kJ/mol
* C=CCNC(CC(=C)O)C(=O)O, energy change 52 ± 4 kJ/mol, barrier 304 ± 4 kJ/mol  ([1,3] hydrogen shift)

C=C([SiH3])C#N
* [C-]#[N+]C(=C)[SiH3], energy change 96 ± 1 kJ/mol, barrier 252 ± 2 kJ/mol  ([1,2] shift of a group)
* C=C=C=N[SiH3], energy change 112 ± 1 kJ/mol, barrier 278 ± 2 kJ/mol  ([1,3] shift of a group)
* CC(=[SiH2])C#N, energy change 61 ± 1 kJ/mol, barrier 292 ± 2 kJ/mol  ([1,3] hydrogen shift)
* N#CC1C[SiH2]1, energy change 31 ± 1 kJ/mol, barrier 312 ± 8 kJ/mol
* C=C[SiH2]C#N, energy change -46 ± 1 kJ/mol, barrier 385 ± 2 kJ/mol
* N#CC1=C[SiH2]1.[H][H], energy change 203 ± 1 kJ/mol, barrier 405 ± 1 kJ/mol  (loss of hydrogen)

O=C[C@H]1CCCC[C@@H]1S
* O/C=C/CCCCC=S, energy change 120 ± 3 kJ/mol, barrier 174 ± 3 kJ/mol
* O[C@H]1S[C@H]2CCCC[C@H]12, energy change 37 ± 3 kJ/mol, barrier 202 ± 3 kJ/mol
* OCC1CCCCC1=S, energy change 26 ± 3 kJ/mol, barrier 237 ± 3 kJ/mol
* O/C=C1\CCCCC1S, energy change 29 ± 3 kJ/mol, barrier 298 ± 3 kJ/mol  ([1,3] hydrogen shift)
* O=CCCCCCC=S, energy change 85 ± 3 kJ/mol, barrier 360 ± 3 kJ/mol
* O=CSC1CCCCC1, energy change -28 ± 3 kJ/mol, barrier 362 ± 3 kJ/mol
* C=CCCC(S)CC=O, energy change 90 ± 3 kJ/mol, barrier 363 ± 9 kJ/mol
* C1CC[C@@H]2SOC[C@H]2C1, energy change 52 ± 3 kJ/mol, barrier 372 ± 3 kJ/mol

O=C(O)CNC(C(=O)O)c1cccs1
* O=C(O)CN/C=C1/CC=CS1.O=C=O, energy change 41 ± 4 kJ/mol, barrier 206 ± 4 kJ/mol  (loss of carbon dioxide)
* O=C(O)CNCc1cccs1.O=C=O, energy change -22 ± 4 kJ/mol, barrier 335 ± 4 kJ/mol  (loss of carbon dioxide)